[1,2] hydrogen shift, calculated reaction energy and barrier (gas phase, electronic energies; closed-shell steps only; ±3 kJ/mol)

(reaction energy, barrier; kJ/mol)
C=NOCC(C)CBOC | [CH]NOCC(C)CBOC | 164 | 347
C1CC2CN(CO2)N1 | [CH-]1C2CCN[NH+]1CO2 | 243 | 355
NC1OCN2COC=C12 | N[C@@H]1OCN2CO[C][C@H]12 | 124 | 264
C=CC1=NC(CN)NS1 | C=CC1=[NH+][C-](CN)NS1 | 172 | 332
CN(N)/C(N)=C/O | CN(N)C(N)[C]O | 177 | 280
C/C=N\SCCCC | C[C]NSCCCC | 168 | 329